Easiest reactions found, calculated (electronic energies, gas phase; products apart; closed-shell steps only)

Reactions of C#CN(CC)C(=C)CC
1. C=C.C=C=NC(=C)CC; activation energy 51.8 ± 0.6 kcal/mol, ΔE +8.7 ± 0.7 kcal/mol  (loss of ethylene)
2. C=C1C(C)C[C]N1CC; activation energy 53.4 ± 0.6 kcal/mol, ΔE -8.4 ± 0.6 kcal/mol
3. C=C1CCC(=C)N1CC; activation energy 76.4 ± 0.6 kcal/mol, ΔE -41.6 ± 0.6 kcal/mol
4. C#CNCC.C=C=CC; activation energy 86.9 ± 0.6 kcal/mol, ΔE +36.3 ± 0.6 kcal/mol

Reactions of C=C(/C=C\Cc1ccccc1)C(N)=O
1. C/C(=C\C=C\c1ccccc1)C(N)=O; activation energy 32.7 ± 1.0 kcal/mol, ΔE -9.0 ± 1.0 kcal/mol  ([1,5] hydrogen shift)
2. C/C(=C\C=C/c1ccccc1)C(N)=O; activation energy 35.6 ± 1.0 kcal/mol, ΔE -6.9 ± 1.0 kcal/mol  ([1,5] hydrogen shift)
3. NC(=O)[C@@]12C=CCC3=C[C@@H]1C=C[C@H]3C2; activation energy 49.2 ± 1.0 kcal/mol, ΔE +37.3 ± 1.0 kcal/mol
4. C=C=CCCc1ccccc1.N=C=O; activation energy 69.4 ± 1.0 kcal/mol, ΔE +29.1 ± 1.0 kcal/mol  (loss of isocyanic acid)
5. CC1(/C=C\Cc2ccccc2)NC1=O; activation energy 70.9 ± 1.0 kcal/mol, ΔE +31.8 ± 1.0 kcal/mol
6. N/C(O)=C1\C=CC(c2ccccc2)C1; activation energy 80.6 ± 1.0 kcal/mol, ΔE +2.8 ± 1.0 kcal/mol

Reactions of C=CCOC(=O)CCC(=O)O
1. C=CCOC1(O)CCC(=O)O1; activation energy 45.5 ± 0.4 kcal/mol, ΔE +12.1 ± 0.4 kcal/mol
2. C=CCOC1=CCC(O)(O)O1; activation energy 58.6 ± 0.4 kcal/mol, ΔE +36.1 ± 0.5 kcal/mol
3. O=C(O)CCC1(O)CC=CO1; activation energy 77.8 ± 0.5 kcal/mol, ΔE +2.8 ± 0.5 kcal/mol
4. C=CCO/C(O)=C/CC(=O)O; activation energy 78.1 ± 0.4 kcal/mol, ΔE +26.2 ± 0.4 kcal/mol  ([1,3] hydrogen shift)
5. C=CCOC(=O)CC=C(O)O; activation energy 79.0 ± 0.4 kcal/mol, ΔE +22.3 ± 0.4 kcal/mol  ([1,3] hydrogen shift)

Reactions of C=CC(=C)/C=C/CF
1. C=CC1=CC(CF)C1; activation energy 42.2 ± 0.6 kcal/mol, ΔE +5.1 ± 0.6 kcal/mol  (ring closure (ring of 4))
2. FC/C=C/C1=CCC1; activation energy 42.5 ± 0.6 kcal/mol, ΔE +6.1 ± 0.6 kcal/mol  (ring closure (ring of 4))
3. C=C/C(C)=C/C=C\F; activation energy 72.9 ± 0.6 kcal/mol, ΔE -6.2 ± 0.6 kcal/mol  ([1,5] hydrogen shift)

Reactions of CCC(SC)C(C)(C)CC
1. C/C=C\C(C)(C)CC.CS; activation energy 67.2 ± 0.8 kcal/mol, ΔE +23.1 ± 0.7 kcal/mol  (loss of methanethiol)
2. C.CC/C(C)=C(\CC)SC; activation energy 109.2 ± 0.7 kcal/mol, ΔE +15.8 ± 0.7 kcal/mol  (loss of methane)

Reactions of CO[C@@](O)(S)S[C@@H](Br)CO
1. COC(O)=S.OCC(S)Br; activation energy 28.5 ± 0.7 kcal/mol, ΔE -2.6 ± 0.7 kcal/mol
2. COC(=O)S.OCC(S)Br; activation energy 33.3 ± 0.7 kcal/mol, ΔE -7.8 ± 0.7 kcal/mol
3. COC(=O)SC(Br)CO.S; activation energy 36.4 ± 0.7 kcal/mol, ΔE -9.8 ± 0.7 kcal/mol  (loss of hydrogen sulfide)
4. COC(=S)SC(Br)CO.O; activation energy 37.6 ± 0.7 kcal/mol, ΔE -0.5 ± 0.7 kcal/mol  (loss of water)
5. CO.OCC(Br)SC(O)=S; activation energy 38.6 ± 0.7 kcal/mol, ΔE +4.4 ± 0.7 kcal/mol  (loss of methanol)
6. CO.O=C(S)SC(Br)CO; activation energy 46.3 ± 0.7 kcal/mol, ΔE +0.1 ± 0.7 kcal/mol  (loss of methanol)